Isomers by computed energy, kcal/mol (electronic energies, gas phase; best shapes found; ±0.6 kcal/mol)

C=C1CCCC1SC < C=CC/C(C)=C\SC < C=CC(SC)C(=C)C
0.0, 15.1, 16.6

C=C(N)C(N)(F)C=O < NC1=C(F)C(N)OC1 < N=C/C(F)=C(/N)CO < N=COC/C(N)=C/F < NC1(N)COC=C1F < N/C(C[O-])=C(\F)C=[NH2+]
0.0, 6.5, 9.8, 10.4, 13.5, 38.4

CO[C@H]1CC(C)=N[C@H]1S < CO/C(=C/S)CC(C)=N < COC1(CC(C)=N)CS1
0.0, 10.1, 10.9

CN[Si](C)(N)N(C)C < CNN(C)[Si](C)(C)N < CN[Si](C)(C)N(C)N < [CH2-][Si](C)([NH3+])N(C)NC
0.0, 33.3, 38.0, 86.3

C/C=C(/C)C(C)C/C=C/N=O < C/C=C(/C)C(C)CC=C=NO < C=C[C@H](N=O)[C@H](C)/C(C)=C/C
0.0, 4.5, 5.7

C[C@H]1CN[C@@](O)(F)C1=O < CC(CN)C(=O)C(=O)F < C/C(CN)=C(/O)C(=O)F
0.0, 5.2, 7.2